Calculated barriers for different R in [R]COC(=O)C[SiH3] ([1,3] hydrogen shift) (gas phase, no zero-point energy; closed-shell steps only; lowest routes found; from a machine-learned potential, ±2 kJ/mol)

R = carboxy: O=C(O)COC(=O)C[SiH3] → O=C(O)CO/C(O)=C/[SiH3]

R,barrier relative to R = H / kJ/mol,reaction energy / kJ/mol
H,0,+89
chloro,+3,+87
methoxymethyl,+5,+97
bromo,+6,+90
carboxy,+12,+98
(R = H: 276 kJ/mol)